Calculated relative energies of isomers, kcal/mol (gas phase, electronic energies; best shapes found; machine-learned potential, ±0.6 kcal/mol)

| isomer | energy |
|---|---|
| C=C1C=NCC1=C | 0.0 |
| C#C/C=N/C=C\C | 33.0 |
| C#CC/N=C\C=C | 39.7 |

| isomer | energy |
|---|---|
| CC/C(C=O)=C(\C)Cl | 0.0 |
| C=C(CC=O)C(C)Cl | 3.7 |
| C/C(Cl)=C1\CCOC1 | 4.8 |
| C=C/C(CO)=C(\C)Cl | 13.6 |